Isomers by computed energy, kcal/mol (gas phase, no zero-point energy; best shapes found; ±0.6 kcal/mol)

CCN(O)C(=O)/C=C\O  0
CCN(O)/C(O)=C\C=O  14
CCN(O)C(O)=C=CO  49
CC[NH+](O)C([O-])=C=CO  56